Easiest reactions found, calculated (gas phase, electronic energies; products apart; closed-shell steps only; machine-learned potential)

reaction, reaction energy, barrier (kJ/mol)
CC(=N)C#CC(C)S>>CC(N)=C=C=C(C)S,26 ± 2,235 ± 2
CC(=N)C#CC(C)S>>CC(S)/C=C1/CC1=N,74 ± 2,352 ± 9
CC(=N)C#CC(C)S>>C.CC(S)C#CC#N,27 ± 2,436 ± 3
CC1CC=CC(S)=N1>>CC1CC=CC(=S)N1,-52 ± 2,111 ± 2
CC1CC=CC(S)=N1>>CC1=NC(S)=CCC1,0 ± 2,190 ± 2
CC1CC=CC(S)=N1>>C=C/C=C(S)\N=C/C,97 ± 2,202 ± 2
CC1CC=CC(S)=N1>>CC1C=CC=C(S)N1,19 ± 2,203 ± 2
CC1CC=CC(S)=N1>>C[C-]1CC=CC(S)=[NH+]1,101 ± 2,288 ± 2
CC1CC=CC(S)=N1>>SC1=CCCC2CN12,92 ± 2,294 ± 9
C=C1O[SiH2]CC1C>>CC1=[O+][SiH-]CC1C,162 ± 2,279 ± 2
C=C1O[SiH2]CC1C>>C=C=C(C)C[SiH2]O,78 ± 2,376 ± 2
C=NC(C)(F)OC>>C=NC(=C)OC.F,85 ± 2,180 ± 2
C=NC(C)(F)OC>>C/N=C(/C)F.C=O,57 ± 2,196 ± 2
C=NC(C)(F)OC>>COC/N=C(\C)F,13 ± 2,273 ± 2
C=NC(C)(F)OC>>C=NC(=C)F.CO,114 ± 2,313 ± 2
C=NC(C)(F)OC>>C=NC(C)=O.CF,40 ± 2,332 ± 2
C=NC(C)(F)OC>>C=NC(CF)OC,62 ± 2,362 ± 2
C=NC(C)(F)OC>>CC1(F)NCCO1,-79 ± 2,370 ± 2
C[C@H](O)[Si@H](C)PC=S>>C[C@H](O)[Si@H](C)/P=C/S,-2 ± 2,139 ± 2
C[C@H](O)[Si@H](C)PC=S>>C[C@H](O)[Si@H](C)P1CS1,-71 ± 2,165 ± 9
C[C@H](O)[Si@H](C)PC=S>>C[C@H](O)[Si@]1(C)PCS1,-132 ± 2,174 ± 2
C[C@H](O)[Si@H](C)PC=S>>C=S.CC(O)[Si](C)=P,135 ± 2,185 ± 2
C[C@H](O)[Si@H](C)PC=S>>CC[Si](C)(O)PC=S,-202 ± 2,226 ± 2
C[C@H](O)[Si@H](C)PC=S>>CC([OH2+])[Si](C)=[PH]=C[S-],232 ± 2,245 ± 2
C[C@H](O)[Si@H](C)PC=S>>C=C[SiH](C)PC=S.O,37 ± 2,277 ± 2
COC(N)(N)CCO>>CO.N=C(N)CCO,31 ± 2,189 ± 2
COC(N)(N)CCO>>COC(=N)CCO.N,23 ± 2,241 ± 2
COC(N)(N)CCO>>CO/C(N)=C/CO.N,84 ± 2,297 ± 2
COC(N)(N)CCO>>C=CC(N)(N)OC.O,63 ± 2,309 ± 2
COC(N)(N)CCO>>C=O.COC(C)(N)N,84 ± 2,408 ± 2
COC(N)(N)CCO>>COC(N)(N)C(C)O,-22 ± 2,419 ± 2
C=CC(SN)C(C)(C)O>>C/C=C\SN.CC(C)=O,39 ± 3,201 ± 3
C=CC(SN)C(C)(C)O>>C=C[CH-][SH+]N.CC(C)=O,231 ± 3,240 ± 3
C=CC(SN)C(C)(C)O>>CC(C)(O)C1CCNS1,-49 ± 3,276 ± 3
C=CC(SN)C(C)(C)O>>C=CCSN.CC(C)=O,44 ± 3,351 ± 3
C=CC(SN)C(C)(C)O>>C.C=CC(SN)C(C)=O,43 ± 3,357 ± 3
C=C[C@H](F)[C@](C)(O)N=C>>C/C(O)=N/CC/C=C/F,-36 ± 3,128 ± 3
C=C[C@H](F)[C@](C)(O)N=C>>C/C(O)=N\CC/C=C/F,-42 ± 3,170 ± 3
C=C[C@H](F)[C@](C)(O)N=C>>C=CC(F)C(C)=O.C=N,59 ± 3,196 ± 3
C=C[C@H](F)[C@](C)(O)N=C>>C=C=CC(C)(O)N=C.F,102 ± 3,291 ± 3
C=C[C@H](F)[C@](C)(O)N=C>>C=CC(F)C(=C)O.C=N,107 ± 3,304 ± 3
C=C[C@H](F)[C@](C)(O)N=C>>C=N[C@@]1(C)O[C@@H](C)[C@@H]1F,12 ± 3,305 ± 3
C=C[C@H](F)[C@](C)(O)N=C>>C=N[C@@]1(C)OCC[C@@H]1F,-46 ± 3,326 ± 3